Calculated reactions, lowest barriers found (gas phase, no zero-point energy; relative to separate molecules; products apart, ions in contact; closed-shell steps only)

{
  "reactant": "O=CB1CS1.OC1(P)C=CC1",
  "reactions_kcal_mol": [
    {
      "product": "O[C@H](B1CS1)[C@H]1C=C[C@@]1(O)P",
      "reaction_energy": -22,
      "barrier": 29,
      "error": 1,
      "type": "addition"
    }
  ]
}

{
  "reactant": "CC(Br)(CF)C(F)=C=S",
  "reactions_kcal_mol": [
    {
      "product": "FCC(CBr)C(F)=C=S",
      "reaction_energy": 2,
      "barrier": 66,
      "error": 1
    },
    {
      "product": "CC(F)(Br)CC(F)=C=S",
      "reaction_energy": -4,
      "barrier": 85,
      "error": 1
    }
  ]
}

{
  "reactant": "COCC(C)CCN",
  "reactions_kcal_mol": [
    {
      "product": "C=CC(C)COC.N",
      "reaction_energy": 14,
      "barrier": 73,
      "error": 1,
      "type": "loss of ammonia"
    },
    {
      "product": "C=N.COCC(C)C",
      "reaction_energy": 21,
      "barrier": 86,
      "error": 2
    },
    {
      "product": "C=O.CC(C)CCN",
      "reaction_energy": 9,
      "barrier": 89,
      "error": 2,
      "type": "loss of formaldehyde"
    },
    {
      "product": "CCC(CCN)OC",
      "reaction_energy": 0,
      "barrier": 105,
      "error": 1
    }
  ]
}

{
  "reactant": "CCC(N)(C=O)CS",
  "reactions_kcal_mol": [
    {
      "product": "CC[C@]1(N)CS[C@@H]1O",
      "reaction_energy": 6,
      "barrier": 46,
      "error": 1
    },
    {
      "product": "C=C.N/C(=C\\O)CS",
      "reaction_energy": 31,
      "barrier": 60,
      "error": 1,
      "type": "loss of ethylene"
    },
    {
      "product": "CCC(=N)CS.[C-]#[O+].[H][H]",
      "reaction_energy": 29,
      "barrier": 71,
      "error": 1
    },
    {
      "product": "CCSC/C([NH3+])=C/[O-]",
      "reaction_energy": 24,
      "barrier": 83,
      "error": 1
    },
    {
      "product": "C=S.CCC(N)C=O",
      "reaction_energy": 29,
      "barrier": 89,
      "error": 1
    }
  ]
}

{
  "reactant": "CC(=O)O/C(C)=[NH+]\\[SiH3]",
  "reactions_kcal_mol": [
    {
      "product": "C=C(N[SiH3])OC(C)=[OH+]",
      "reaction_energy": 29,
      "barrier": 35,
      "error": 1,
      "type": "[1,5] hydrogen shift"
    },
    {
      "product": "CC1=[NH+][SiH2]OC(C)O1",
      "reaction_energy": -33,
      "barrier": 42,
      "error": 1
    },
    {
      "product": "C=C(O)N[SiH3].CC#[O+]",
      "reaction_energy": 50,
      "barrier": 80,
      "error": 1
    },
    {
      "product": "C=C(O)O/C(C)=[NH+]\\[SiH3]",
      "reaction_energy": 20,
      "barrier": 82,
      "error": 1,
      "type": "[1,3] hydrogen shift"
    }
  ]
}

{
  "reactant": "CO/C=C(\\C)CNCO",
  "reactions_kcal_mol": [
    {
      "product": "C=O.CO/C=C(\\C)CN",
      "reaction_energy": 18,
      "barrier": 41,
      "error": 1,
      "type": "loss of formaldehyde"
    },
    {
      "product": "C=NC/C(C)=C/OC.O",
      "reaction_energy": 12,
      "barrier": 54,
      "error": 1,
      "type": "loss of water"
    }
  ]
}

{
  "reactant": "C/C=C(\\F)N(N)CCC",
  "reactions_kcal_mol": [
    {
      "product": "C/C=C\\F.CCCN=N",
      "reaction_energy": 18,
      "barrier": 126,
      "error": 1
    }
  ]
}

{
  "reactant": "CC(=O)OBr.O=NPC=S",
  "reactions_kcal_mol": [
    {
      "product": "CC(O)(OBr)O/N=P/C=S",
      "reaction_energy": -18,
      "barrier": 20,
      "error": 2,
      "type": "addition"
    },
    {
      "product": "CC(O)(OBr)S/C=P/N=O",
      "reaction_energy": -4,
      "barrier": 22,
      "error": 2,
      "type": "addition"
    },
    {
      "product": "CC(=O)OC(PN=O)SBr",
      "reaction_energy": -50,
      "barrier": 30,
      "error": 2
    },
    {
      "product": "C=C(OBr)OC(S)PN=O",
      "reaction_energy": 17,
      "barrier": 37,
      "error": 2,
      "type": "addition"
    }
  ]
}